Calculated reaction path (electronic energies, gas phase; from a machine-learned potential, ±1.4 kcal/mol)

NC(=C=O)C(=O)CC(F)F → NC1(C=O)C(=O)CC1(F)F

Start (Å)
N -2.147 -0.821 1.387
C -0.860 -0.652 0.805
C 0.192 -0.924 1.582
O 1.120 -1.156 2.226
C -0.649 -0.234 -0.586
O -1.606 -0.059 -1.311
C 0.770 -0.019 -1.076
C 1.374 1.261 -0.548
F 0.644 2.328 -0.953
F 2.623 1.406 -1.059
H -2.668 -1.514 0.867
H -2.667 0.044 1.323
H 1.419 -0.841 -0.768
H 0.751 0.032 -2.162
H 1.452 1.304 0.539

Saddle point (Å), 49.2 kcal/mol above the start
N -1.912 -1.010 1.023
C -0.765 -0.474 0.563
C 0.393 -0.477 1.374
O 0.533 -0.561 2.575
C -0.720 -0.093 -0.834
O -1.710 -0.189 -1.544
C 0.576 0.493 -1.376
C 1.408 1.032 -0.273
F 1.065 2.220 0.199
F 2.724 0.998 -0.458
H -1.964 -1.344 1.968
H -2.635 -1.227 0.360
H 1.130 -0.267 -1.924
H 0.314 1.293 -2.068
H 1.314 -0.241 0.676

Product (Å), 6.5 kcal/mol from the start
N -1.410 -0.046 1.320
C -0.345 -0.215 0.408
C 0.614 -1.297 0.883
O 0.519 -1.796 1.972
C -0.654 -0.451 -1.106
O -1.498 -1.067 -1.678
C 0.456 0.507 -1.552
C 0.498 1.003 -0.109
F -0.193 2.155 0.057
F 1.712 1.182 0.446
H -1.145 -0.343 2.249
H -1.775 0.893 1.325
H 1.370 -0.017 -1.830
H 0.190 1.241 -2.306
H 1.408 -1.595 0.180

Bond lengths, start to saddle to product (Å; atoms in order): C8–H15 1.09, 1.59, 2.77; C2–C8 3.24, 2.77, 1.57; C3–H15 2.76, 1.18, 1.10